Computed reactions, easiest found (gas phase, no zero-point energy; products apart; closed-shell steps only)

{
  "reactant": "COC(=O)CCCOC(C)=O",
  "reactions_kj_mol": [
    {
      "product": "COC1=CCCOC(C)(O)O1",
      "barrier": 226,
      "reaction_energy": 156,
      "error": 2
    },
    {
      "product": "C=CCC(=O)OC.CC(=O)O",
      "barrier": 230,
      "reaction_energy": 71,
      "error": 2,
      "type": "loss of acetic acid"
    },
    {
      "product": "C=C(O)OCCCC(=O)OC",
      "barrier": 312,
      "reaction_energy": 113,
      "error": 2,
      "type": "[1,3] hydrogen shift"
    },
    {
      "product": "CO/C(O)=C/CCOC(C)=O",
      "barrier": 322,
      "reaction_energy": 107,
      "error": 2,
      "type": "[1,3] hydrogen shift"
    },
    {
      "product": "C=C=O.COC(=O)CCCO",
      "barrier": 325,
      "reaction_energy": 168,
      "error": 2,
      "type": "loss of ketene"
    },
    {
      "product": "C=O.COC(=O)CCC(C)=O",
      "barrier": 404,
      "reaction_energy": 128,
      "error": 2,
      "type": "loss of formaldehyde"
    },
    {
      "product": "CC=O.COC(=O)CCC=O",
      "barrier": 561,
      "reaction_energy": 124,
      "error": 9,
      "type": "loss of acetaldehyde"
    }
  ]
}

{
  "reactant": "OCCCC(F)(F)F",
  "reactions_kj_mol": [
    {
      "product": "C=CCC(F)(F)F.O",
      "barrier": 295,
      "reaction_energy": 54,
      "error": 2,
      "type": "loss of water"
    },
    {
      "product": "F.OCCC=C(F)F",
      "barrier": 303,
      "reaction_energy": 136,
      "error": 2,
      "type": "loss of hydrogen fluoride"
    },
    {
      "product": "F.FC1(F)CCCO1",
      "barrier": 320,
      "reaction_energy": 17,
      "error": 2,
      "type": "loss of hydrogen fluoride"
    },
    {
      "product": "O=CCCC(F)(F)F.[H][H]",
      "barrier": 383,
      "reaction_energy": 106,
      "error": 2,
      "type": "loss of hydrogen"
    },
    {
      "product": "C=O.CCC(F)(F)F",
      "barrier": 401,
      "reaction_energy": 75,
      "error": 2,
      "type": "loss of formaldehyde"
    },
    {
      "product": "FC(F)(F)C1CC1.O",
      "barrier": 406,
      "reaction_energy": 76,
      "error": 2,
      "type": "loss of water"
    },
    {
      "product": "F.OCC1CC1(F)F",
      "barrier": 418,
      "reaction_energy": 164,
      "error": 2,
      "type": "loss of hydrogen fluoride"
    },
    {
      "product": "OCCC(F)(F)CF",
      "barrier": 475,
      "reaction_energy": 54,
      "error": 2
    }
  ]
}

{
  "reactant": "COP(=O)(OC)OCCCCO",
  "reactions_kj_mol": [
    {
      "product": "C=CCCO.COP(=O)(O)OC",
      "barrier": 195,
      "reaction_energy": 59,
      "error": 4
    },
    {
      "product": "C=CCCOP(=O)(OC)OC.O",
      "barrier": 301,
      "reaction_energy": 50,
      "error": 4,
      "type": "loss of water"
    },
    {
      "product": "C=CCOP(=O)(OC)OC.CO",
      "barrier": 379,
      "reaction_energy": 118,
      "error": 9,
      "type": "loss of methanol"
    },
    {
      "product": "C=O.CCCOP(=O)(OC)OC",
      "barrier": 395,
      "reaction_energy": 77,
      "error": 4,
      "type": "loss of formaldehyde"
    },
    {
      "product": "C=O.CO[PH](=O)OCCCCO",
      "barrier": 429,
      "reaction_energy": 190,
      "error": 4,
      "type": "loss of formaldehyde"
    },
    {
      "product": "COP1(CO)(OC)OCCCO1",
      "barrier": 557,
      "reaction_energy": 198,
      "error": 9
    }
  ]
}

{
  "reactant": "CSCCCP(C)(C)=O",
  "reactions_kj_mol": [
    {
      "product": "C=P(C)(O)CCCSC",
      "barrier": 244,
      "reaction_energy": 161,
      "error": 3,
      "type": "[1,3] hydrogen shift"
    },
    {
      "product": "CSCCC=P(C)(C)O",
      "barrier": 249,
      "reaction_energy": 159,
      "error": 3,
      "type": "[1,3] hydrogen shift"
    },
    {
      "product": "CSC1CCP1(C)(C)O",
      "barrier": 273,
      "reaction_energy": 185,
      "error": 3
    },
    {
      "product": "CSCC1CP1(C)(C)O",
      "barrier": 286,
      "reaction_energy": 258,
      "error": 3
    },
    {
      "product": "C=CSC.C=P(C)(C)O",
      "barrier": 319,
      "reaction_energy": 241,
      "error": 3
    },
    {
      "product": "C=CCP(C)(C)=O.CS",
      "barrier": 320,
      "reaction_energy": 98,
      "error": 3,
      "type": "loss of methanethiol"
    }
  ]
}